Lowest calculated barriers found (gas phase, no zero-point energy; relative to separate molecules; from a machine-learned potential, ±4 kJ/mol)

Reactions of CB/C(C)=C/C.CC1=C(O)SC1
→ C/C=C(\C)[B-]1(C)[S+]2CC(C)C21O: energy change -176 kJ/mol, barrier 49 kJ/mol
→ C=C1CS[C@@]1(O)[C@@H](C)[C@H](C)BC: energy change -77 kJ/mol, barrier 149 kJ/mol
→ C=C1C[S+]2[BH-](C)C(C)(CC)C12O: energy change -94 kJ/mol, barrier 159 kJ/mol

Reactions of FC1PCSS1.N#COCCl
→ N=C(OCCl)P1CSSC1F: energy change -115 kJ/mol, barrier 157 kJ/mol
→ FC1SSCP1/N=C/OCCl: energy change -137 kJ/mol, barrier 251 kJ/mol

Reactions of C=CC(S)CO.C[B-]1(CN)C[NH2+]1
→ CC(NC[B-]1(C)C[NH2+]1)C(S)CO: energy change -98 kJ/mol, barrier 193 kJ/mol